Calculated barriers (gas phase, electronic energies; relative to separate molecules)

CBC.CCCN
- CCC(N)B(C)C.[H][H]: activation energy 126 ± 2 kJ/mol
- C.CBC(N)CC: activation energy 148 ± 2 kJ/mol
- C.CBCCCN: activation energy 157 ± 2 kJ/mol
- C=CC.C[BH-](C)[NH3+]: activation energy 307 ± 2 kJ/mol

CBC.NCOc1ccccc1
- CB(C)C1C=CCC=C1OCN: activation energy 175 ± 4 kJ/mol  (addition)

CBC.NCN
- CB(C)C(N)N.[H][H]: activation energy 127 ± 2 kJ/mol